Isomers by computed energy, kcal/mol (electronic energies, gas phase; best shapes found; from a machine-learned potential, ±0.6 kcal/mol)

N=C1CC(=O)CC1(O)Br  0.0
CC(=O)CC(O)(Br)C#N  6.0
CC(=O)[C@@H](Br)[C@@H](O)C#N  11.8
C/C(O)=C/C(O)(Br)C#N  18.5

C=C=C=C(C=C)OCBr  0.0
C=C=C(C#CC)OCBr  8.7
C=CC1=C(OCBr)C1=C  16.6
C=C=C1C(C)=C1OCBr  31.0

C=C1[SiH2]NC[C@@H](C)[Si@@H]1C  0.0
C[Si@@H]1[C@H]([SiH3])CC[C@@H]1C=N  14.1
C[C@@H]1C=N[C@@](C)([SiH3])[Si@H]1C  21.1
C=C([SiH3])[Si@@H](C)[C@H](C)C=N  29.9

CC(C)(C)/C=C/C(=O)C[N+](=O)[O-]  0.0
CC(C)(C)/C=C/C(=O)CON=O  1.4
CC(C)(C)/C=C/C(=O)/C=[N+](/[O-])O  2.4
C=[N+]([O-])OC(=O)/C=C/C(C)(C)C  9.0